Computed reactions, easiest found (electronic energies, gas phase; products apart; machine-learned potential, ±3 kJ/mol)

Reactions of CCC#C[C@H](C)[C@@](C)(O)SN
→ CC(=O)SN.CC=C=CCC: barrier 212 kJ/mol   ΔE 28 kJ/mol
→ C.CCC#CC(C)C(=O)SN: barrier 366 kJ/mol   ΔE 19 kJ/mol
→ CCC#C[C@@](C)(O)[C@H](C)SN: barrier 383 kJ/mol   ΔE 18 kJ/mol
→ CC/C=C1/C[C@@H]1[C@@](C)(O)SN: barrier 460 kJ/mol   ΔE 32 kJ/mol